Isomers by computed energy, kcal/mol (gas phase, electronic energies; best shapes found; ±0.6 kcal/mol)

CC1(C#N)CN1N  0.0
CC(=C=N)CN=N  9.6
CC12CN1NC2=N  12.9

C[C@@H]1[C@@H](C)OCS[C@H]1C  0.0
C/C=C(\C)C(C)SCO  11.1
C/C=C(\C)C(C)OCS  17.7
C=C[C@@H](C)[C@H](C)SCO  18.6
C=C[C@H](C)[C@@H](C)OCS  22.2

[SiH3][C@H]1CCC[C@@H]1Cl  0.0
C=C([SiH3])C(C)CCl  15.0
[SiH3]CCC/C=C\Cl  16.0
[SiH3][C@H]1CC[C@@H]1CCl  19.2

C=CC[C@H]1CC[C@H]1C1CC1  0.0
C=C(C1CC1)C(C)C1CC1  0.2
C1CC1[C@@H]1CC[C@@H]1C1CC1  5.3

CCC1=CC=NNC1  0.0
CCC1=CNNC=C1  11.1
CCC1C=CN=NC1  11.7
CCC1=CCN=[NH+][CH-]1  17.9
CCC1=C[C]NNC1  39.5

CC(O)(S)NCC(=O)O  0.0
CC1(S)NCC(O)(O)O1  4.6
CC(O)([S-])[NH2+]CC(=O)O  13.8